Hydrogen shift, calculated barrier and reaction energy (electronic energies, gas phase; closed-shell steps only)

barrier, reaction energy in kcal/mol
- CPCC1OC=CO1 → CPCC1=[O+][CH-]CO1: 70 ± 1, 45 ± 2
- CSN1C=NOC1 → CS[N+]1=CON[CH-]1: 75 ± 1, 57 ± 1
- C#C[C@H]1OC=C[C@@H]1C → C#CC1[OH+]C=C[C-]1C: 84 ± 1, 75 ± 1
- C=C1CO[SiH2]SN1CC → C=C1CO[SiH-]S[NH+]1CC: 54 ± 1, 47 ± 1
- C[C@H]1NC[C@@H](S)N[C@]1(C)F → C[C-]1NC[C@@H](S)[NH2+][C@]1(C)F: 87 ± 1, 84 ± 1
- C[C@H]1NC[C@@H](S)N[C@]1(C)F → C[C@H]1[NH2+]C[C-](S)N[C@]1(C)F: 72 ± 1, 64 ± 1
- CC(C(N)=O)C1=C(O)PCO1 → CC(C(N)=O)C1=C(O)[P-]C[OH+]1: 60 ± 1, 51 ± 1
- CC1(CF)CC=NO1 → CC1(CF)C=C[N-][OH+]1: 73 ± 1, 56 ± 1
- CCOC1=CC(F)CNC1 → CCOC1=C[C-](F)C[NH2+]C1: 75 ± 1, 71 ± 1
- C#C[C@](C)(Cl)[C@H]1CNN1CBr → C#CC(C)(Cl)C1[CH-]N[NH+]1CBr: 91 ± 1, 78 ± 1
- CC1=C(N)NCC1 → CC1C[CH-][NH+]=C1N: 64 ± 1, 38 ± 1
- C[C@H]1NC[C@@H](S)N[C@]1(C)F → C[C@H]1N[CH-][C@@H](S)[NH2+][C@]1(C)F: 84 ± 1, 80 ± 1